Computed activation energies (gas phase, electronic energies; relative to separate molecules; closed-shell steps only; ±3 kJ/mol)

**C/C=C(\O)C(CBr)ONC**
1. C/C=C(\O)C(O)CBr.C=N; barrier 250 kJ/mol
2. C/C=C(O)/C=C/Br.CNO; barrier 323 kJ/mol

**CCN(O)CS.N#CC=O**
1. CCN(CS)OC(O)C#N; barrier 140 kJ/mol  (addition)
2. CCN(O)CS[NH+]=C=C[O-]; barrier 226 kJ/mol  (addition)